Isomers by computed energy, eV (electronic energies, gas phase; best shapes found; from a machine-learned potential, ±0.03 eV)

C=C/C=C(\C=O)N[SiH2]C  0.00
C=C/C=C(O)\C=N/[SiH2]C  0.67
C=C/C=C(/O)[C]N[SiH2]C  1.82
C=C/C=C(\O)[C]N[SiH2]C  1.83
C=CC1C(O)=C1N[SiH2]C  2.16
C=C/C=C(\[C]O)N[SiH2]C  2.40

CSc1ncccc1CC(=O)O  0.00
CSc1ncccc1C=C(O)O  0.94
CS[C@@]12N=CC=C[C@H]1CC(=O)O2  1.43
CS[C@@]12N=CC=CC1=C[C@@H](O)O2  2.03

C=NCC/C=C1/CCC1=O  0.00
C=CC1(CN=C)CCC1=O  0.04
C=NC/C(=C/C)CC=C=O  0.13
C=CC12CC=C1OCNC2  0.54

CC(=O)Nc1ccccn1  0.00
C/C(O)=N\c1ccccn1  0.56
CC(=O)/N=c1\cccc[nH]1  0.67
CC(=O)/N=C1/CC=CC=N1  1.60
C=C([O-])/[NH+]=C1\CC=CC=N1  2.87

C=C1SC1(CC)CN  0.00
CCC(=C=CS)CN  0.46
C#CC(S)(CC)CN  0.57
NCC12CCC[C-]1[SH+]2  1.55
CCC12CNC[C-]1[SH+]2  1.78

C=C(C=O)[CH-]/[S+]=N\CC  0.00
C=C(C=O)[CH-]/[S+]=N/CC  0.04
C=CC1=CSN(CC)O1  0.51
C=C1[C@H]2ON(CC)S[C@@H]12  1.74
C=C1C2ON=S(CC)C12  2.87

C=C(C)c1ncccc1CC=O  0.00
C[C@@]12CCO[C@@H]1C1=CC=CN=C12  0.37
C=C(C)c1ncccc1C1CO1  0.88
CC1=c2ncccc2=CCOC1  0.92

CC(=N)CN(N)CNP  0.00
CC1(P)CN(N)CNN1  0.78
C/C(P)=N\NCN(C)N  1.07
C=NNC(C)(P)CNN  1.24
[CH2-][NH+](N)CN/N=C(\C)P  3.31

N#CN1CNSC1=O  0.00
N#C/N=C\NSC=O  0.39
O=C1N=C=NCNS1  0.73

CSC=[N+]=N[NH][Al-]([Cl])([Cl])[Cl]  0.00
CSCN=[N+]=[N][Al-]([Cl])([Cl])[Cl]  0.35
CS/C=N/[NH+]=[N]/[Al-]([Cl])([Cl])[Cl]  0.60
C=N/[N+](=[N]/[Al-]([Cl])([Cl])[Cl])SC  1.25